Computed activation energies (electronic energies, gas phase; relative to separate molecules; closed-shell steps only; machine-learned potential)

reactant: C=C(F)C([SiH3])C=C=N
product: C[C@]1(F)[C@@H]([SiH3])[C@@H]1C#N
barrier: 33.8 ± 0.6 kcal/mol

reactant: C=C(F)C([SiH3])C=C=N
product: C=CF.N#C/C=C/[SiH3]
barrier: 65.5 ± 0.6 kcal/mol

reactant: C=C(F)C([SiH3])C=C=N
product: C=C(F)[C@H]([SiH3])[C@H]1C=N1
barrier: 66.0 ± 0.6 kcal/mol

reactant: CCSC#CC(Br)CC
product: CCC=C=C(Br)SCC
barrier: 40.8 ± 0.6 kcal/mol

reactant: CCSC#CC(Br)CC
product: C=C.CCC(Br)C=C=S
barrier: 41.5 ± 0.6 kcal/mol

reactant: CCSC#CC(Br)CC
product: C=C.CCSC=C=CBr
barrier: 60.5 ± 0.6 kcal/mol

reactant: CCSC#CC(Br)CC
product: CCC(=C=S)C(Br)CC
barrier: 61.0 ± 0.6 kcal/mol

reactant: CCSC#CC(Br)CC
product: CCS[C@H]1CC[C@H]2[Br+][C-]21
barrier: 74.8 ± 0.7 kcal/mol

reactant: CP(O)CO.FC#CC(=S)N1OS1
product: CP(O)C(O)C(F)=C=C(S)N1OS1
barrier: 47.4 ± 0.9 kcal/mol

reactant: CP(O)CO.FC#CC(=S)N1OS1
product: CP(O)COSC(=C=CF)N1OS1
barrier: 47.8 ± 1.1 kcal/mol

reactant: C=C(Cl)C(C)(O)OC#N
product: C=C(Cl)C(C)=O.N=C=O
barrier: 18.4 ± 0.6 kcal/mol

reactant: C=C(Cl)C(C)(O)OC#N
product: C=C(O)C(=C)Cl.N=C=O
barrier: 31.5 ± 0.6 kcal/mol

reactant: CC/C=C/NO.NC1=C(CCl)NO1
product: CCC/C=N/O.N=C1ONC1CCl
barrier: 33.4 ± 0.9 kcal/mol

reactant: CC/C=C/NO.NC1=C(CCl)NO1
product: CC/C=C/NO[C@]1(N)ON[C@H]1CCl
barrier: 34.0 ± 0.9 kcal/mol

reactant: CC/C=C/NO.NC1=C(CCl)NO1
product: CCC(CNO)NC1=C(CCl)NO1
barrier: 70.3 ± 0.9 kcal/mol

reactant: C/N=C1\SCN2NN12.C=C1NNC1N
product: C=N[C@]1(C[C@H]2NN[C@@H]2N)SCN2NN21
barrier: 37.0 ± 1.0 kcal/mol

reactant: CCC(CC)(SC)C(C)C
product: C/C=C(/CC)C(C)C.CS
barrier: 64.2 ± 0.7 kcal/mol

reactant: CO/C(O)=C(/Cl)NCS
product: COC(O)/C(Cl)=[NH+]/C[S-]
barrier: 36.5 ± 0.6 kcal/mol

reactant: CO/C(O)=C(/Cl)NCS
product: CO/C(O)=C(/Cl)[NH2+]C[S-]
barrier: 36.8 ± 0.6 kcal/mol

reactant: CO/C(O)=C(/Cl)NCS
product: C[NH+](CS)/C(Cl)=C(\[O-])O
barrier: 47.7 ± 2.1 kcal/mol

reactant: CO/C(O)=C(/Cl)NCS
product: CO.O=C=C(Cl)NCS
barrier: 52.6 ± 0.6 kcal/mol